Calculated barriers (gas phase, electronic energies; relative to separate molecules; from a machine-learned potential, ±0.02 eV)

C/C(=[CH:1]\Cl)[O:2][CH:3]=[NH:4]>>CC([CH2:1]Cl)=[O:2].[CH:3]#[N:4]
broken O2–C3, N4–H5; formed C1–H5
barrier 1.57 eV

C/C(OC=[NH:3])=[CH:1]\[Cl:2]>>Cc1oc[n:3][cH:1]1.[ClH:2]
broken C1–Cl2, N3–H4; formed C1–N3, Cl2–H4
barrier 1.98 eV

C/[C:1](=C\Cl)[O:2]C=[NH:3]>>C/[C:1](=C\Cl)[NH:3]C=[O:2]
broken C1–O2; formed C1–N3
barrier 2.08 eV

Cl/C=[C:2](\[CH3:1])[O:3]C=[NH:4]>>C(=[O:3])[NH2:4].ClC=[C:2]=[CH2:1]
broken C1–H5, C2–O3; formed N4–H5
barrier 2.43 eV

Cl/[CH:2]=C(/O[CH:3]=[NH:4])[CH3:1]>>Cl[C@H:2]1C(=[CH2:1])O[C@H:3]1[NH2:4]
broken C1–H5; formed C2–C3, N4–H5
barrier 2.54 eV

BrC1=C[O:4][CH:3]1[OH:2].C/[N:1]=C(/N)CCl>>Br/C(=C/[O-:4])[CH:3]=[O:2].C[NH:1]C(=[NH2+])CCl
broken O2–H5, C3–O4; formed N1–H5
barrier -0.47 eV